Calculated start, saddle point and product (gas phase, electronic energies; ±3 kJ/mol)

C=C(Br)[C@@H]1C=C(N)[C@H]1N → C=C(Br)/C=C/C(N)=C/N (ring opening)

18
reactant, positions in Å
C -0.36 0.48 2.72
C -1.02 0.61 1.58
Br -2.29 2.02 1.39
C -0.86 -0.19 0.34
C 0.24 -1.24 0.31
C 0.89 -0.65 -0.71
N 1.95 -0.94 -1.53
C -0.05 0.52 -0.82
N -0.62 0.74 -2.13
H 0.37 -0.32 2.81
H -0.52 1.13 3.57
H -1.83 -0.52 -0.02
H 0.41 -2.13 0.90
H 2.35 -0.16 -2.02
H 2.63 -1.60 -1.18
H 0.39 1.46 -0.47
H -1.33 1.46 -2.09
H -1.06 -0.11 -2.47

18
transition state, 90 kJ/mol above the reactant
C -0.39 0.77 2.82
C -1.26 0.58 1.82
Br -3.01 1.31 1.97
C -0.98 -0.12 0.58
C 0.14 -1.03 0.48
C 0.72 -0.72 -0.71
N 1.44 -1.51 -1.62
C 0.24 0.59 -1.06
N 0.04 0.94 -2.38
H 0.62 0.40 2.70
H -0.66 1.28 3.73
H -1.80 -0.22 -0.11
H 0.44 -1.76 1.21
H 2.22 -1.03 -2.05
H 1.71 -2.40 -1.24
H 0.49 1.41 -0.41
H -0.34 1.85 -2.56
H -0.34 0.21 -2.97

18
product, -30 kJ/mol relative to the reactant
C -0.38 0.36 3.36
C -1.27 0.43 2.37
Br -3.11 0.65 2.80
C -0.99 0.37 0.94
C 0.00 -0.39 0.43
C 0.41 -0.38 -0.96
N 0.84 -1.60 -1.55
C 0.37 0.73 -1.73
N 0.77 0.71 -3.06
H 0.68 0.30 3.12
H -0.68 0.36 4.40
H -1.63 0.94 0.29
H 0.53 -1.06 1.09
H 1.75 -1.51 -2.00
H 0.87 -2.36 -0.90
H 0.13 1.68 -1.29
H 0.45 1.50 -3.60
H 0.55 -0.16 -3.53

Changing bonds at start, saddle and product (Å; atoms numbered as listed): C4–C8 1.58, 2.16, 3.02